Calculated reactions (gas phase, electronic energies; relative to separate molecules; closed-shell steps only)

CC1(CCl)CNN=C(S)O1
* CC1(CCl)CNNC(=S)O1, barrier 36.5 ± 0.7 kcal/mol
* CC(O)(CCl)CNN=C=S, barrier 47.2 ± 0.8 kcal/mol
* C=C(CCl)CNNC(=O)S, barrier 50.4 ± 0.7 kcal/mol
* C/C(=C/Cl)CNNC(=O)S, barrier 52.1 ± 0.7 kcal/mol
* C/C(=C\Cl)CNNC(=O)S, barrier 61.4 ± 0.7 kcal/mol
* CC(C=N)(CCl)OC(=N)S, barrier 68.9 ± 2.1 kcal/mol
* C/C(=C\NNC(=O)S)CCl, barrier 72.9 ± 0.7 kcal/mol

OC#CC(CO)CF
* C=O.OC=C=CCF, barrier 45.5 ± 0.6 kcal/mol
* O=C=CC(CO)CF, barrier 61.4 ± 0.6 kcal/mol
* C=C(C#CO)CF.O, barrier 66.9 ± 0.6 kcal/mol
* OC(O)=C1CC1CF, barrier 68.4 ± 0.6 kcal/mol
* OCC1C/C1=C(/O)F, barrier 70.1 ± 0.6 kcal/mol
* OC1=CC(CF)CO1, barrier 73.3 ± 0.6 kcal/mol
* OC#CCC(F)CO, barrier 82.7 ± 0.6 kcal/mol

NC=C=C=C=O
* NC1C2=C1C2=O, barrier 50.4 ± 0.4 kcal/mol
* N=CC1=CC1=O, barrier 50.9 ± 2.1 kcal/mol
* N=CC=C=C=O, barrier 54.2 ± 2.1 kcal/mol
* N=CC#CC=O, barrier 63.0 ± 0.4 kcal/mol

CN1COC2(CC2=S)C1=C=N
* C=C1SC(=N)C2=C1OCN2C, barrier 9.4 ± 0.8 kcal/mol
* C=C1SC12OCN(C)C2=C=N, barrier 10.5 ± 0.8 kcal/mol
* CN1CO[C@]2(CC2=S)[C@@]12C=N2, barrier 61.2 ± 0.8 kcal/mol

NCC#CC(O)([SiH3])C=O
* NCC#C/C(O)=C\O[SiH3], barrier 31.3 ± 0.7 kcal/mol
* NC=C=C=C([SiH3])C=O.O, barrier 65.9 ± 0.6 kcal/mol
* NCC#CC(=O)[SiH3].[C-]#[O+].[H][H], barrier 69.6 ± 0.7 kcal/mol

C/C(N)=C(/S)OP
* CC(=[NH2+])C([S-])OP, barrier 38.4 ± 0.5 kcal/mol
* CC(N)=C=S.OP, barrier 44.6 ± 0.5 kcal/mol
* CC(=N)C(=S)OP.[H][H], barrier 56.0 ± 0.5 kcal/mol

C[C@]1(O)BN[C@H]1O
* B=N.C/C(O)=C/O, barrier 40.3 ± 0.5 kcal/mol

C#C/C(=C/O)C(O)CF
* C#C/C(C=O)=C/CF.O, barrier 35.7 ± 0.6 kcal/mol

CCC(=N)N=N.Cn1cnnc1
* CCC(=N)/N=N\C1NN=CN1C, barrier 35.4 ± 1.0 kcal/mol
* CC/C(=N/N)Nc1nncn1C, barrier 45.0 ± 0.9 kcal/mol

CN=C=C=NC(C)O
* C/N=C/C#N.CC=O, barrier 14.4 ± 0.6 kcal/mol
* C/N=C/C#N.C=CO, barrier 27.0 ± 0.6 kcal/mol
* C/N=C\C#N.C=CO, barrier 30.2 ± 0.6 kcal/mol
* C=CN=C=C=NC.O, barrier 74.1 ± 0.6 kcal/mol

C1CN=NOC1
* C=C.C=O.N#N, barrier 23.9 ± 0.6 kcal/mol
* [N-]=[N+]=CCCO, barrier 38.1 ± 0.5 kcal/mol
* C=C.C=NN=O, barrier 59.6 ± 0.5 kcal/mol
* C=CCNN=O, barrier 81.7 ± 0.4 kcal/mol

CCN1CC(=O)C1(C)NC
* C=C=O.CC/N=C(\C)NC, barrier 55.5 ± 0.7 kcal/mol
* CCN(CC=O)/C(C)=N/C, barrier 62.5 ± 2.1 kcal/mol
* C=C(O)C(C)(/N=C\C)NC, barrier 67.8 ± 0.8 kcal/mol
* C=C.CNC1(C)NCC1=O, barrier 76.4 ± 0.7 kcal/mol